Calculated relative energies of isomers, kcal/mol (electronic energies, gas phase; best shapes found; machine-learned potential, ±0.6 kcal/mol)

isomer,energy
COC(=O)C(C)(N)S,0.0
CO[C@]1(O)S[C@@]1(C)N,21.3
C=C(N)C(O)(S)OC,26.1

isomer,energy
N=C/C=N\C(N)=O,0.0
NC1=NC(O)C=N1,0.4
NC1(O)N=CC=N1,7.3
Nn1ccnc1O,13.1
N=C/C=N\C(=N)O,14.9

isomer,energy
C=NC(=O)CC(O)O,0.0
CC(=O)N(C)OC=O,18.1
CN1OC(O)CC1=O,19.2
CN(O)C(=O)CC=O,25.9
C=C(O)N(C)OC=O,37.5
CN1OC(O)C=C1O,41.5
C/[N+]([O-])=C(\O)CC=O,42.1

isomer,energy
CC1CCC(=O)C[SiH2]N1,0.0
CCC1CC(=O)C[SiH2]N1,0.2
O[C@]12CC[C@H](C1)N[SiH2]C2,1.5
C[SiH2]NC1CCC(=O)C1,3.1
N[SiH2]CC1(O)C=CCC1,10.1
CC1(O)CCC=N[SiH2]C1,15.9